Calculated relative energies of isomers, kcal/mol (electronic energies, gas phase; best shapes found; from a machine-learned potential, ±0.6 kcal/mol)

C=NC(=S)C(C)(N)N < CN1NC(C)(N)C1=S < CN1N2[C@]1(S)[C@@]2(C)N < C[NH+]1NC2(C)NC12[S-]
0.0, 14.1, 51.7, 58.5